Easiest reactions found, calculated (gas phase, no zero-point energy; products apart; closed-shell steps only; machine-learned potential, ±0.8 kcal/mol)

**O=C(/C=C(\O)OC(F)(F)F)CCl**
  O=C=CC(=O)CCl.OC(F)(F)F   Ea = 60.7 kcal/mol; ΔE 15.1 kcal/mol
  CCl.O=C=CC(=O)OC(F)(F)F   Ea = 61.3 kcal/mol; ΔE 14.3 kcal/mol
  OC(=C=C(O)OC(F)(F)F)CCl   Ea = 77.2 kcal/mol; ΔE 40.3 kcal/mol
  OC(=C/Cl)/C=C(\O)OC(F)(F)F   Ea = 77.5 kcal/mol; ΔE 19.7 kcal/mol
**C=C(C)C(C)(OC)/C(O)=C\N**
  C=C(C)C(C)(OC)C(=O)CN   Ea = 62.2 kcal/mol; ΔE -9.5 kcal/mol